Computed reactions, easiest found (gas phase, no zero-point energy; reactants and products apart; closed-shell steps only; from a machine-learned potential)

Reactions of C=C(CO)N=N.CCC(=O)[SiH3]

| product | barrier (kcal/mol) | reaction energy (kcal/mol) |
|---|---|---|
| CCC(=O)[SiH2]N/N=C(\C)CO | 20.6 ± 0.8 | -51.9 ± 0.8 |
| CCC(=O)[SiH2]/[N+]([NH-])=C(\C)CO | 35.4 ± 0.8 | -24.1 ± 0.8 |


Reactions of CCC(C)(/C=C\N)CO

| product | barrier (kcal/mol) | reaction energy (kcal/mol) |
|---|---|---|
| CCC(C)(CO)CC=N | 39.8 ± 0.7 | -5.3 ± 0.6 |
| CC/C(C)=C\C=N.CO | 74.5 ± 0.6 | 18.6 ± 0.6 |


Reactions of C=C=C(OC(=C)C)N(C)C

| product | barrier (kcal/mol) | reaction energy (kcal/mol) |
|---|---|---|
| CC(=O)CCC#CN(C)C | 30.5 ± 0.7 | -18.0 ± 0.7 |
| C=CC1(N(C)C)CC(=C)O1 | 43.3 ± 0.7 | -16.6 ± 0.7 |
| C#CC.C=CC(=O)N(C)C | 45.6 ± 0.7 | -9.6 ± 0.7 |
| C=C=C.C=CC(=O)N(C)C | 48.0 ± 0.7 | -8.2 ± 0.7 |


Reactions of O/C(Cl)=C1\CPONO1

| product | barrier (kcal/mol) | reaction energy (kcal/mol) |
|---|---|---|
| O=C1CPONC1(O)Cl | 17.5 ± 2.1 | -54.8 ± 0.6 |
| NOPCC(=O)C(=O)Cl | 24.2 ± 2.1 | -46.2 ± 0.6 |
| Cl.O=C=C1CPONO1 | 56.2 ± 0.6 | 21.1 ± 0.6 |
| C=C(ONOP)C(=O)Cl | 57.2 ± 0.6 | 4.8 ± 0.6 |
| O=C(Cl)C1CPONO1 | 60.3 ± 0.6 | -19.5 ± 0.6 |


Reactions of CC(=C=O)S[N+]1(C)[BH2-]O1

| product | barrier (kcal/mol) | reaction energy (kcal/mol) |
|---|---|---|
| CC1=[S+]N(C)[BH2-]OC1=O | 27.2 ± 0.6 | -51.5 ± 0.6 |
| CC(=S)C=O.CN1BO1 | 29.7 ± 0.6 | 3.1 ± 0.6 |


Reactions of C[C@@H]1N[C@H](C=N)CO1

| product | barrier (kcal/mol) | reaction energy (kcal/mol) |
|---|---|---|
| C[C@H]1OC[C@H]2[C@@H](N)N12 | 59.5 ± 2.1 | 12.7 ± 0.6 |
| C/C=N/C(C=N)CO | 64.9 ± 0.6 | 6.6 ± 0.6 |
| C/C=N\C(C=N)CO | 65.8 ± 0.6 | 9.3 ± 0.6 |
| CC1N/C(=C/N)CO1 | 69.0 ± 0.6 | 2.1 ± 0.6 |
| C=COCC(N)C=N | 76.1 ± 0.6 | 16.0 ± 0.6 |
| C.N=CC1COC=N1 | 98.3 ± 0.6 | 8.5 ± 0.6 |


Reactions of C=CC(C)(Cl)C(C)(C)C=O

| product | barrier (kcal/mol) | reaction energy (kcal/mol) |
|---|---|---|
| CC(C)=COC/C=C(/C)Cl | 43.8 ± 0.7 | 12.9 ± 0.7 |
| C=CC(=C)C(C)(C)C=O.Cl | 48.2 ± 0.7 | 15.6 ± 0.7 |
| C/C(=C/CCl)C(C)(C)C=O | 49.2 ± 0.7 | 0.4 ± 0.7 |
| C/C=C(\C)Cl.C=C(C)C=O | 52.5 ± 0.7 | 16.2 ± 0.7 |
| C=CC(=C)Cl.CC(C)=CO | 54.8 ± 0.7 | 27.5 ± 0.7 |
| C/C=C(/C)Cl.CC(C)=C=O | 68.8 ± 0.7 | 19.2 ± 0.7 |
| C=CC(C)(Cl)C(=C)C.C=O | 76.8 ± 0.7 | 29.6 ± 0.7 |
| C[C@@H]1C[C@@]1(Cl)C(C)(C)C=O | 83.4 ± 2.1 | 5.2 ± 0.7 |


Reactions of C/C=C1\BC(F)NN1P

| product | barrier (kcal/mol) | reaction energy (kcal/mol) |
|---|---|---|
| C/C=C1\[BH-](F)C=[NH+]N1P | 4.6 ± 0.6 | -31.3 ± 0.6 |
| C/C=C1\BC=NN1P.F | 32.7 ± 0.6 | -11.3 ± 0.6 |
| C/C=C1\BC(F)[NH2+]N1[PH-] | 45.9 ± 0.6 | 41.1 ± 0.7 |
| C/C=C1\[BH2-]C(F)N=[N+]1P | 51.9 ± 0.6 | 18.7 ± 0.6 |
| C/C=C/BC(F)/N=N/P | 64.3 ± 0.7 | 10.2 ± 0.6 |